Calculated reactions, lowest barriers found (electronic energies, gas phase; reactants and products apart; closed-shell steps only; machine-learned potential)

Reactant: O=C=C(Cl)C1=NCCO1
Product: O=C1C(Cl)=C2OCCN12
Barrier: 20.6 ± 0.6 kcal/mol
Reaction energy: 17.7 ± 0.6 kcal/mol

Reactant: O=C=C(Cl)C1=NCCO1
Product: O=C/C(Cl)=C1/N=CCO1
Barrier: 84.6 ± 0.6 kcal/mol
Reaction energy: -2.0 ± 0.6 kcal/mol

Reactant: O=C=C(Cl)C1=NCCO1
Product: O=C/C(Cl)=C1\N=CCO1
Barrier: 86.3 ± 0.7 kcal/mol
Reaction energy: -5.2 ± 0.6 kcal/mol

Reactant: O=C=C(Cl)C1=NCCO1
Product: O=CCN=C=C(Cl)C=O
Barrier: 90.7 ± 0.6 kcal/mol
Reaction energy: 16.6 ± 0.7 kcal/mol

* * *

Reactant: CC1(CN=O)C=CCC(=O)C1
Product: C[C@@]12C=CC[C@@](O)(C1)ON=C2
Barrier: 56.4 ± 2.1 kcal/mol
Reaction energy: -18.0 ± 0.8 kcal/mol

Reactant: CC1(CN=O)C=CCC(=O)C1
Product: C.O=NCC1=CC=CC(=O)C1
Barrier: 76.6 ± 0.8 kcal/mol
Reaction energy: 13.5 ± 0.8 kcal/mol

* * *

Reactant: C=CC#CC#N.CCCC=C=O
Product: CCCC1C(=O)CC=C=C1C#N
Barrier: 35.5 ± 0.9 kcal/mol
Reaction energy: -23.0 ± 0.8 kcal/mol

Reactant: C=CC#CC#N.CCCC=C=O
Product: CCCC1CC=C=C(C#N)C1=O
Barrier: 38.3 ± 0.8 kcal/mol
Reaction energy: -20.7 ± 0.8 kcal/mol